Calculated start, saddle point and product (electronic energies, gas phase; ±0.7 kcal/mol)

CNC1=C(S)OCCN1C → CNC1=[N+](C)CCOC1[S-] ([1,2] hydrogen shift)

22
reactant, positions in Å
C 1.9 -1.4 1.3
N 1.4 -1.2 -0.0
C 0.5 -0.1 -0.2
C 0.7 1.0 -1.0
S 2.3 1.3 -1.7
O -0.2 1.9 -1.3
C -1.5 1.6 -0.8
C -1.4 1.1 0.6
N -0.6 -0.1 0.7
C -1.4 -1.4 0.5
H 2.6 -2.2 1.3
H 1.1 -1.6 2.0
H 2.4 -0.5 1.7
H 2.1 -1.0 -0.7
H 2.0 1.1 -3.0
H -1.9 0.8 -1.5
H -2.1 2.5 -0.9
H -0.9 1.8 1.2
H -2.4 0.9 1.0
H -2.0 -1.3 -0.4
H -0.8 -2.2 0.5
H -2.1 -1.4 1.3

22
transition state, 40.5 kcal/mol above the reactant
C 1.9 -1.5 1.3
N 1.5 -1.0 -0.1
C 0.6 0.0 -0.2
C 0.8 1.1 -1.0
S 2.5 1.5 -1.6
O -0.1 2.1 -1.2
C -1.5 1.7 -0.9
C -1.5 1.1 0.5
N -0.6 -0.1 0.5
C -1.3 -1.4 0.5
H 2.6 -2.3 1.2
H 1.0 -1.8 1.8
H 2.3 -0.6 1.8
H 2.3 -0.8 -0.6
H 1.2 0.6 -2.1
H -1.8 0.9 -1.6
H -2.1 2.5 -0.9
H -1.1 1.8 1.2
H -2.5 0.8 0.8
H -2.0 -1.4 -0.4
H -0.6 -2.2 0.3
H -1.9 -1.5 1.4

22
product, 7.4 kcal/mol relative to the reactant
C 1.9 -1.4 1.4
N 1.7 -0.5 0.2
C 0.6 0.0 -0.2
C 0.8 1.1 -1.3
S 2.5 1.6 -1.4
O -0.1 2.2 -1.0
C -1.4 1.7 -1.2
C -1.8 0.7 -0.1
N -0.7 -0.3 0.1
C -1.1 -1.4 1.0
H 1.8 -2.5 1.1
H 1.3 -1.2 2.2
H 2.9 -1.2 1.7
H 2.5 -0.0 -0.2
H 0.5 0.6 -2.2
H -1.5 1.3 -2.2
H -2.1 2.6 -1.1
H -2.0 1.2 0.8
H -2.7 0.1 -0.4
H -2.1 -1.7 0.7
H -0.4 -2.2 0.9
H -1.2 -1.0 2.0

Bond lengths, start to saddle to product (Å; atoms in order): S5-H15 1.34, 1.60, 2.39; C4-H15 2.34, 1.25, 1.10